Isomers by computed energy, kJ/mol (gas phase, electronic energies; best shapes found)

C#C[C@@]1(F)NC[C@@H]1C  0
C=C=C(F)NCC=C  18 ± 2
C=C1N2C[C@H](C)[C@@]12F  41 ± 2

CO[C@H]1C[C@@H](C)CNSN1  0
COC1CC(C)(CN)[NH+]1[S-]  90 ± 9
COCCC(C)CNN=S  113 ± 9
CO[C@@H](C[C@@H](C)CN)N=S  114 ± 9

CN1COC(O)/C1=N\N  0
CN(CO)/C(C=O)=N/N  29 ± 3
CN(CO)C1=NNC1O  68 ± 3
CN(CO)/C(=C/O)N=N  82 ± 3
CN(CO)C(C[O-])=[N+]=N  280 ± 3

C[C@@]1(C=O)C=C[C@H](O)C1  0
C[C@@]12C=C[C@@H](C1)O[C@@H]2O  22 ± 2
C[C@@]12C=C[C@@H](C1)O[C@H]2O  23 ± 2
CC(C)(C=O)/C=C\C=O  43 ± 2
C[C@@]1(C=O)C[C@@H]2O[C@@H]2C1  43 ± 2
C=CC(C)(C=O)CC=O  49 ± 2